Computed reactions, easiest found (gas phase, electronic energies; reactants and products apart; closed-shell steps only)

From C[C@@H](O)[C@H](F)[C@@]1(C)C=N1

| product | barrier (kcal/mol) | reaction energy (kcal/mol) | kind |
|---|---|---|---|
| CC(=O)[C@H](F)[C@@]1(C)CN1 | 39.4 ± 0.7 | -18.7 ± 0.6 |  |
| [CH]/N=C(\C)[C@@H](F)[C@@H](C)O | 52.7 ± 0.6 | 10.0 ± 0.6 | ring opening |
| C=C[C@H](F)[C@@]1(C)C=N1.O | 73.4 ± 0.6 | 17.0 ± 0.6 | loss of water |
| C/C=C(/F)C1(C)C=N1.O | 77.3 ± 0.6 | 15.3 ± 0.6 | loss of water |

From C#CC(S)BN.COC=N

| product | barrier (kcal/mol) | reaction energy (kcal/mol) | kind |
|---|---|---|---|
| C#C[C@@H](BN)S[C@H](N)OC | 29.0 ± 0.7 | -8.4 ± 0.7 | addition |
| C#C[C@@H](S)BN[C@@H](N)OC | 50.0 ± 0.7 | -7.2 ± 0.7 | addition |
| C#CC(BN)SC=N.CO | 56.0 ± 0.7 | 6.0 ± 0.7 |  |
| CO/C=C(\C=N)C(S)BN | 66.9 ± 0.7 | -28.7 ± 0.7 |  |

From C=C(C)CCC(C)OC

| product | barrier (kcal/mol) | reaction energy (kcal/mol) | kind |
|---|---|---|---|
| C=C(C)C/C=C/C.CO | 71.2 ± 0.4 | 16.8 ± 0.4 | loss of methanol |

From CP1CCC(S)C1=O

| product | barrier (kcal/mol) | reaction energy (kcal/mol) | kind |
|---|---|---|---|
| CP1CC[C@@H]2S[C@@]21O | 33.0 ± 0.6 | 7.3 ± 0.6 |  |
| CP1CC=CC1=O.S | 69.0 ± 2.1 | 15.9 ± 0.6 | loss of hydrogen sulfide |
| CP(#C[O-])CCC=[SH+] | 74.5 ± 2.1 | 70.0 ± 2.1 | ring opening |
| CP1CCC(S)=C1O | 75.6 ± 0.6 | 5.5 ± 0.6 | [1,3] hydrogen shift |

From C[C@@]12C[C@@H]1[C@@]2(O)Cl

| product | barrier (kcal/mol) | reaction energy (kcal/mol) | kind |
|---|---|---|---|
| C[C@@]12C[C@@H]1C2=O.Cl | 20.9 ± 0.5 | 8.4 ± 0.5 | loss of hydrogen chloride |
| C=C(C)/C=C(\O)Cl | 47.4 ± 0.5 | -24.1 ± 0.5 |  |
| CC1(C(=O)Cl)CC1 | 58.0 ± 2.1 | -36.7 ± 0.5 |  |
| CC12CC1=C2Cl.O | 76.2 ± 0.5 | 45.8 ± 0.5 | loss of water |

From C#CCNF.ON/C=C/Br

| product | barrier (kcal/mol) | reaction energy (kcal/mol) | kind |
|---|---|---|---|
| O/N=C\C(Br)/C=C/CNF | 29.8 ± 0.7 | -52.5 ± 0.7 | addition |
| C=C(CNF)C(Br)/C=N\O | 31.3 ± 0.7 | -53.3 ± 0.7 | addition |

From B[C@@H]1O[C@@H]1C.CC#CCSS

| product | barrier (kcal/mol) | reaction energy (kcal/mol) | kind |
|---|---|---|---|
| CC1=C(CSS)[C@H]2[C@@H](C)[O+]2[BH2-]1 | 16.0 ± 0.8 | -55.8 ± 0.8 |  |
| C=CC(O)[BH2-][SH+]SCC#CC | 63.0 ± 0.8 | -24.5 ± 0.8 |  |

From C/N=C1/CCBC1=O

| product | barrier (kcal/mol) | reaction energy (kcal/mol) | kind |
|---|---|---|---|
| C=NC1=C(O)BCC1 | 24.3 ± 0.6 | -15.1 ± 0.6 | [1,5] hydrogen shift |
| CN1BCCC1=C=O | 27.1 ± 0.6 | -32.4 ± 0.6 | [1,3] shift of a group |
| BC(=O)/C(C=C)=N\C | 30.3 ± 0.6 | 18.5 ± 0.6 |  |
| C/[NH+]=C1/CC=[BH-]C1=O | 62.5 ± 0.6 | 7.9 ± 0.6 | [1,4] hydrogen shift |
| BCCC(=C=O)N=C | 62.9 ± 0.6 | 20.0 ± 0.6 |  |